Calculated barriers (gas phase, electronic energies; closed-shell steps only; ±0.6 kcal/mol)

Start: CC(=O)/C=C/C(Cl)C=O
- C/C(=C/C=C\Cl)OC=O: barrier 60.0 kcal/mol  ([1,5] shift of a group)
- CC(=O)/C=C/C(Cl)=C\O: barrier 64.2 kcal/mol  ([1,3] hydrogen shift)
- C/C(O)=C/C=C(/Cl)C=O: barrier 68.4 kcal/mol  ([1,5] hydrogen shift)
- CC(=O)C=C=CC=O.Cl: barrier 74.5 kcal/mol  (loss of hydrogen chloride)